Isomers, calculated energies in kcal/mol (gas phase, electronic energies; best shapes found; ±0.6 kcal/mol)

isomer,energy
CC(=O)OCC(O)C#N,0.0
CC(=O)OC(C#N)CO,3.2
C[C@@]1(O)OC[C@@H](C#N)O1,8.6
CC(=O)OC1COC1=N,14.3
C=C(O)OC(C#N)CO,29.8